CC#CCC=O with 6 partners: lowest computed barriers found (gas phase, no zero-point energy; relative to separate molecules; closed-shell steps only)

2-methoxybutadiene: COC1=CCC(C)=C(CC=O)C1, barrier 28.8 ± 0.5 kcal/mol, ΔE -57.1 ± 0.5 kcal/mol
trimethylamine: C/C=C(\CC=O)CN(C)C, barrier 62.6 ± 2.2 kcal/mol, ΔE -35.8 ± 0.7 kcal/mol
hydrogen cyanide: CC(=C=CC=O)C=N, barrier 32.2 ± 0.6 kcal/mol, ΔE -16.0 ± 0.6 kcal/mol
vinyl alcohol: CC#CCC(O)CC=O, barrier 14.9 ± 0.4 kcal/mol, ΔE -25.5 ± 0.4 kcal/mol
hydroxyborane: CC#CCCOBO, barrier 11.3 ± 0.6 kcal/mol, ΔE -55.1 ± 0.6 kcal/mol
hydrogen fluoride: CC#CCC(O)F, barrier 33.9 ± 0.5 kcal/mol, ΔE -13.4 ± 0.5 kcal/mol